Calculated reactions, lowest barriers found (gas phase, no zero-point energy)

reaction, barrier, reaction energy (kcal/mol)
C/C(O)=C/ON(C)C -> CN(C)C(C)(O)C=O | 21 ± 2 | -41 ± 1